Easiest reactions found, calculated (electronic energies, gas phase; reactants and products apart; closed-shell steps only)

C[C@@]1(Cl)O[C@@H]1N
→ CC(O)(Cl)C=N: barrier 58.5 ± 0.4 kcal/mol; ΔE = -13.5 ± 0.4 kcal/mol
→ CC(Cl)C(N)=O: barrier 61.9 ± 2.0 kcal/mol; ΔE = -34.9 ± 0.4 kcal/mol
→ C=C(Cl)C(N)O: barrier 65.3 ± 0.4 kcal/mol; ΔE = -5.0 ± 0.4 kcal/mol


C/C=C\N=S.CC/C=N/NC
→ C/C=C\NSC(CC)/N=N\C: barrier 15.9 ± 2.1 kcal/mol; ΔE = -23.5 ± 2.1 kcal/mol  (addition)
→ CC/C=N\SCC/C=N/NC: barrier 43.3 ± 2.1 kcal/mol; ΔE = -35.5 ± 2.1 kcal/mol  (addition)


CCOCN(C)C
→ C=C.CN(C)CO: barrier 70.3 ± 0.5 kcal/mol; ΔE = +16.9 ± 0.5 kcal/mol  (loss of ethylene)
→ CC.CN(C)C=O: barrier 94.8 ± 0.6 kcal/mol; ΔE = -15.2 ± 0.5 kcal/mol  (loss of ethane)
→ CCON(C)CC: barrier 110.5 ± 0.5 kcal/mol; ΔE = +22.6 ± 0.5 kcal/mol


NCC(S)N=C=O
→ O=C1NC([S-])C[NH2+]1: barrier 42.2 ± 0.5 kcal/mol; ΔE = +23.9 ± 0.5 kcal/mol
→ NC/C=N/C(=O)S: barrier 46.4 ± 0.5 kcal/mol; ΔE = +8.2 ± 0.5 kcal/mol  ([1,3] shift of a group)
→ OC1=NC(S)CN1: barrier 47.9 ± 0.5 kcal/mol; ΔE = -2.7 ± 0.5 kcal/mol
→ N#CO.N/C=C/S: barrier 57.8 ± 0.5 kcal/mol; ΔE = +37.2 ± 0.5 kcal/mol
→ O=C1NCC(S)N1: barrier 65.3 ± 0.5 kcal/mol; ΔE = -19.4 ± 0.5 kcal/mol
→ CN.O=C=NC=S: barrier 74.3 ± 0.5 kcal/mol; ΔE = +22.6 ± 0.5 kcal/mol  (loss of methylamine)


C[C@@](O)(C=S)[C@@]1(N)CCO1
→ C/C(O)=C/S.N=C1CCO1: barrier 21.3 ± 0.7 kcal/mol; ΔE = +7.0 ± 0.7 kcal/mol
→ C[C@]1(C=S)O[C@]1(N)CCO: barrier 25.8 ± 0.7 kcal/mol; ΔE = +4.8 ± 0.7 kcal/mol
→ C[C@@]1([C@@]2(N)CCO2)O[C@@H]1S: barrier 59.1 ± 0.7 kcal/mol; ΔE = +11.1 ± 0.7 kcal/mol
→ C=C(C=S)C1(N)CCO1.O: barrier 73.6 ± 0.7 kcal/mol; ΔE = +13.8 ± 0.7 kcal/mol  (loss of water)


C=C=C=C(SC)C(N)=C=N
→ C=C=C/C(SC)=C(/N)C#N: barrier 28.6 ± 0.7 kcal/mol; ΔE = -38.8 ± 0.8 kcal/mol  ([1,5] hydrogen shift)
→ CSC1=C(N)C(=N)CC#C1: barrier 39.2 ± 0.7 kcal/mol; ΔE = -5.7 ± 0.7 kcal/mol  (ring closure (ring of 6))


C=C(O)C/C(C)=C/[SiH3]
→ CC(=O)C/C(C)=C/[SiH3]: barrier 58.8 ± 0.6 kcal/mol; ΔE = -11.5 ± 0.6 kcal/mol  ([1,3] hydrogen shift)
→ C[C@@H]1CC(=O)C[C@H]1[SiH3]: barrier 66.1 ± 2.1 kcal/mol; ΔE = -25.1 ± 0.6 kcal/mol
→ C=C=C/C(C)=C/[SiH3].O: barrier 79.5 ± 0.6 kcal/mol; ΔE = +25.1 ± 0.6 kcal/mol  (loss of water)
→ C#CC/C(C)=C/[SiH3].O: barrier 82.5 ± 0.6 kcal/mol; ΔE = +30.0 ± 0.6 kcal/mol  (loss of water)


COCO/C(C)=C(/C)C=N
→ COCN/C=C(/C)C(C)=O: barrier 48.4 ± 0.7 kcal/mol; ΔE = -21.5 ± 0.7 kcal/mol  ([1,5] shift of a group)
→ C.C/C(C=N)=C(\C)OC=O: barrier 89.9 ± 2.1 kcal/mol; ΔE = -11.9 ± 0.7 kcal/mol  (loss of methane)
→ C#N.C/C=C(\C)OCOC: barrier 108.1 ± 2.1 kcal/mol; ΔE = +14.2 ± 0.7 kcal/mol  (loss of hydrogen cyanide)